[R]CNC(=O)CC(C)(C)C: calculated barriers against R (electronic energies, gas phase; closed-shell steps only; lowest routes found; machine-learned potential, ±0.8 kcal/mol)

R = dimethylphosphino: CP(C)CNC(=O)CC(C)(C)C → CC(C)(C)C.CP(C)CN=C=O

barrier, kcal/mol
CNC(=O)CC(C)(C)C → CC(C)(C)C.CN=C=O: 88
CP(C)CNC(=O)CC(C)(C)C → CC(C)(C)C.CP(C)CN=C=O: 88
CC(C)(C)CC(=O)NCS → CC(C)(C)C.O=C=NCS: 89
CC(C)(C)CC(=O)NCCC#N → CC(C)(C)C.N#CCCN=C=O: 89
CC(C)(C)CC(=O)NCCCO → CC(C)(C)C.O=C=NCCCO: 89
COCNC(=O)CC(C)(C)C → CC(C)(C)C.COCN=C=O: 89
CC(C)(C)CC(=O)NCC(N)=O → CC(C)(C)C.NC(=O)CN=C=O: 93